Computed activation energies (gas phase, electronic energies; closed-shell steps only)

C/N=C(\CCl)CBr

| product | barrier (kJ/mol) |
|---|---|
| C=NC(=C)CBr.Cl | 236 ± 2 |
| Br.C=NC(=C)CCl | 251 ± 2 |
| CN/C(=C/Br)CCl | 255 ± 2 |
| C=N/C(=C\Cl)CBr.[H][H] | 296 ± 2 |


C#CN1[C@H](C)[C@H]1C=C

| product | barrier (kJ/mol) |
|---|---|
| CC1C=CCC=C=N1 | 62 ± 2 |
| C=C=NC(C=C)C=C | 124 ± 2 |
| C=C=CC(C)N=C=C | 155 ± 2 |


CC[C@H]1OCO[C@@]12CO2

| product | barrier (kJ/mol) |
|---|---|
| CC[C@H]1OCO[C@@H]1C=O | 189 ± 2 |
| CCC1=C(CO)OCO1 | 240 ± 2 |


CC(/C(=C/F)ON)C(C)(C)F

| product | barrier (kJ/mol) |
|---|---|
| C=C(C)C(C)/C(=C/F)ON.F | 243 ± 3 |


OCC1NCCN1

| product | barrier (kJ/mol) |
|---|---|
| NCC/N=C/CO | 254 ± 2 |
| NCC/N=C\CO | 272 ± 2 |
| OCC1N[CH-]C[NH2+]1 | 351 ± 2 |
| C1=NCCN1.CO | 352 ± 2 |
| O=CC1NCCN1.[H][H] | 390 ± 2 |
| C1N[C@H]2C[C@@H]1N2.O | 429 ± 9 |
| C=NC(CO)NC | 464 ± 2 |


SOC1=C(Br)OCP1

| product | barrier (kJ/mol) |
|---|---|
| C=[PH]=C(OS)C(=O)Br | 155 ± 2 |
| SO[C@H]1P2CO[C@@]12Br | 217 ± 2 |
| [S-]/[O+]=C1\PCOC1Br | 239 ± 9 |
| SOC1=C(Br)[OH+]C[P-]1 | 258 ± 2 |